Retro-[2+2] cycloaddition, calculated barrier and reaction energy (gas phase, no zero-point energy; products apart; closed-shell steps only; machine-learned potential)

(barrier, reaction energy; kcal/mol)
C[C@H]1[C@H](C#N)C[C@@H]1O>>C/C=C/C#N.C=CO  63.5 ± 2.1  19.8 ± 0.6
O=CC1(P)CCO1>>C=C(P)C=O.C=O  52.0 ± 2.1  7.5 ± 0.5
CC1=NCN2CC(=O)C12C>>C=C=O.CC1=NCN=C1C  50.8 ± 2.1  7.0 ± 0.7
C#C[C@@H]1NN[C@H]1C=O>>C#CC=N.N=CC=O  49.9 ± 2.1  -12.8 ± 0.6
C=C1O[C@@H](NO)[C@H]1C>>C/C=C\NO.C=C=O  35.1 ± 0.6  12.6 ± 0.6
C=C(CC=O)C1CNO1>>C=C(C=O)CC=O.C=N  40.4 ± 2.1  -32.1 ± 0.6
O[C@@H]1CO[C@H]1CF>>C=O.O/C=C/CF  71.3 ± 0.5  8.5 ± 0.5
O=CC1(P)CCO1>>C=C.O=CC(=O)P  65.6 ± 0.5  8.2 ± 0.5
CC1=COC1C>>C#CC.CC=O  75.4 ± 0.2  14.1 ± 0.3
CC1(CN)C=CO1>>C#C.CC(=O)CN  75.3 ± 0.5  14.4 ± 0.5
S=CCC1(Cl)N=CS1>>C#N.S=CCC(=S)Cl  56.6 ± 0.6  5.4 ± 0.6
O[C@@H]1CO[C@H]1CF>>C=CO.O=CCF  65.9 ± 0.5  5.4 ± 0.5